[1,5] shift of a group: 6 computed examples (gas phase, no zero-point energy; closed-shell steps only; machine-learned potential)

(barrier, reaction energy; kcal/mol)
- C=C(F)/C=C(/C)P(N)O → CC(/C=C(/F)CO)=P\N: 53 ± 1, +24 ± 1
- C=C(C)c1occc1CO → C=c1cco/c1=C(\C)CO: 69 ± 1, +13 ± 1
- CC1(NN)C=CN=C1C=O → CC1=C(C=O)N=CC1NN: 40 ± 1, -1 ± 1
- S=CSC12CP1N2 → C1=[S+]CC2(N[P-]2)S1: 27 ± 2, +13 ± 2
- O=C1C=C(Cl)SC1 → S=C(Cl)/C=C1\CO1: 56 ± 1, +48 ± 1
- C=CC(=C=CO)CC → C#C/C(=C\CO)CC: 70 ± 1, +3 ± 1